Calculated relative energies of isomers, kcal/mol (electronic energies, gas phase; best shapes found; machine-learned potential)

Sc1ccc(Cl)s1  0.0
S=C(S)CC#CCl  48.1 ± 0.5
SC(S)=CC#CCl  51.3 ± 0.5
SC1C=C=C(Cl)S1  71.2 ± 0.5

---

CC1(C)C(=S)C(=O)OC1CBr  0.0
CC1(C)CC(Br)OC(=O)C1=S  6.4 ± 0.8
CC(C)(/C=C/Br)C(=S)C(=O)O  12.7 ± 0.8
CC1(C)[C@H]2[C@@H](Br)S[C@]21C(=O)O  14.4 ± 0.8
CC(C)(/C=C/Br)C1(S)OC1=O  36.1 ± 0.8
CC(C)=CC(Br)OC(O)=C=S  54.0 ± 0.8

---

C[C@H]1CCC[C@@](S)([C@@H](O)Cl)C1  0.0
COC(Cl)C1(S)CCCCC1  10.8 ± 0.8
CCCCCC(=S)C(Cl)OC  31.3 ± 0.8

---

BC(CO)[Si](C)(C)C  0.0
BC(O)C[Si](C)(C)C  5.4 ± 0.6
[BH3-]C(C=[OH+])[Si](C)(C)C  16.7 ± 0.6

---

O=C=CCO  0.0
C=C=C(O)O  19.2 ± 0.2
OC#CCO  31.9 ± 0.2
O/C=C1\CO1  34.0 ± 0.2

---

C/C(Cl)=C1/PC(=O)CC1F  0.0
C=C(Cl)/C(PC=O)=C(\C)F  23.9 ± 0.7
C=C(F)/C(PC=O)=C(\C)Cl  24.9 ± 0.7
CC1(Cl)CC(F)=C1PC=O  27.0 ± 0.7
C=C(F)C(/P=C/O)=C(\C)Cl  28.9 ± 0.7
C[C@]1(Cl)O[C@@H]2CC(F)=C1P2  65.7 ± 0.7